Calculated reactions, lowest barriers found (gas phase, electronic energies; reactants and products apart; closed-shell steps only)

reaction, barrier, reaction energy (kcal/mol)
C=C(O)/C=C(\N)OO >> C/C(O)=C\C(=N)OO  22.4 ± 0.6  -12.6 ± 0.6
C=C(O)/C=C(\N)OO >> C=C=CC(=N)OO.O  44.8 ± 0.6  18.8 ± 0.6
C=C(O)/C=C(\N)OO >> CC(=O)/C=C(\N)OO  46.2 ± 0.6  -19.9 ± 0.6
CNN/C=C\N.S[C@]1(Br)C[C@H]1Cl >> CNNCC=N.S[C@]1(Br)C[C@H]1Cl  20.8 ± 0.9  1.0 ± 0.8
Cn1ccnc1OCF >> CC1C=NC(OCF)=N1  68.1 ± 0.6  6.6 ± 0.6
Cn1ccnc1OCF >> C=O.Cn1ccnc1F  84.4 ± 0.8  21.7 ± 0.6
Cn1ccnc1OCF >> C[NH+]1[C-]=CN=C1OCF  93.3 ± 0.6  79.0 ± 0.6
Cn1ccnc1OCF >> CN1CC=N[C@]12O[C@@H]2F  95.2 ± 0.7  32.3 ± 0.6
Cn1ccnc1OCF >> C=[N+]1[CH-]C=NC1OCF  108.3 ± 2.1  44.2 ± 0.6
O=C1CC=C2CC=C1C2Cl >> C=C[C@]12C[C@H]1C(=C=O)[C@@H]2Cl  21.4 ± 0.7  -14.8 ± 0.7
O=C1CC=C2CC=C1C2Cl >> O=C1C=C[C@]23CC[C@]12[C@@H]3Cl  49.8 ± 0.7  -30.1 ± 0.8
O=C1CC=C2CC=C1C2Cl >> O=C1CC[C@]23C=C[C@]12[C@@H]3Cl  58.0 ± 0.7  -19.1 ± 0.7
O=C1CC=C2CC=C1C2Cl >> OC1=C2C=CC(=CC1)C2Cl  72.7 ± 0.7  19.4 ± 0.8
C1=NN2CN12 >> C1=NCN=N1  18.4 ± 2.0  -62.9 ± 0.3
C1=NN2CN12 >> C#N.C1N=N1  31.3 ± 2.0  -27.1 ± 0.3
C1=NN2CN12 >> C1C2N=NN12  33.2 ± 0.4  -2.1 ± 0.4
C1=NN2CN12 >> c1nc[nH]n1  68.1 ± 0.3  -91.3 ± 0.4
O=C(Cl)C1(Br)SS1 >> O=C(Cl)C(Br)=S=S  29.6 ± 2.1  2.1 ± 0.5
O=C(Cl)C1(Br)SS1 >> O=C1SC1(Br)SCl  38.0 ± 0.5  13.8 ± 0.5
O=C(Cl)C1(Br)SS1 >> O=C(Cl)C(=S)SBr  43.5 ± 2.1  -6.1 ± 0.5